Computed reactions, easiest found (electronic energies, gas phase; reactants and products apart; closed-shell steps only; machine-learned potential, ±3 kJ/mol)

CC(=O)P(C)O.O=C1[C@@H]2S[C@H]12

| product | barrier (kJ/mol) | reaction energy (kJ/mol) |
|---|---|---|
| CC(=O)P(C)(=O)C(=O)C1CS1 | 109 | -256 |
| C=C(O[C@]1(O)[C@H]2S[C@H]21)P(C)O | 145 | -4 |
| CP(O)[C@](C)(O)OC1=C2S[C@H]12 | 164 | +104 |

C#CC(C)ON(C)C(N)=O

| product | barrier (kJ/mol) | reaction energy (kJ/mol) |
|---|---|---|
| C#CC(C)ON(C)C(=N)O | 219 | +81 |
| C#CC(C)=O.C/N=C(/N)O | 220 | -50 |
| C#CC(C)O.C=NC(N)=O | 262 | -57 |
| C#CC=C.CN(O)C(N)=O | 287 | +67 |
| CC1C=CNC(=O)N(C)O1 | 342 | -125 |